Lowest calculated barriers found (gas phase, electronic energies; reactants and products apart; ±2 kJ/mol)

Start: C#CCCC(N)=O.C=CO
* NC(=O)CC=C=CCCO, Ea = 142 kJ/mol, ΔE = -100 kJ/mol  (addition)
* C#CC/C=C(/N)O.CC=O, Ea = 162 kJ/mol, ΔE = +57 kJ/mol
* C#CCCC(N)OCC=O, Ea = 276 kJ/mol, ΔE = +36 kJ/mol  (addition)
* N[C@@]12CCC(=CO1)[C@H](O)C2, Ea = 278 kJ/mol, ΔE = +50 kJ/mol

---

Start: C=CO.CNC(C)=O
* CNC(C)(O)CC=O, Ea = 98 kJ/mol, ΔE = -18 kJ/mol  (addition)
* CC(=O)N(C)CCO, Ea = 296 kJ/mol, ΔE = -66 kJ/mol  (addition)
* CC1(C)NCC(O)O1, Ea = 381 kJ/mol, ΔE = -63 kJ/mol

---

Start: NC(=O)CC=O.O
* NC(=O)CC(O)O, Ea = 126 kJ/mol, ΔE = -58 kJ/mol  (addition)
* N.O=CCC(=O)O, Ea = 171 kJ/mol, ΔE = +12 kJ/mol